Calculated reaction energies (gas phase, no zero-point energy; products apart; ±0.8 kcal/mol)

reaction, reaction energy (kcal/mol)
C=C/C(=N\N=C)P(O)CSS >> OP(CSS)C1=CCCN=N1  -9
C=C/C(=N\N=C)P(O)CSS >> C=C=C(/N=N\C)P(O)CSS  29
C=C/C(=N\N=C)P(O)CSS >> C=N/N=C1\CCSSCP1O  -20
C/C(=N\CCl)C(=S)CCN >> C/C(=N\CCl)C1(S)CCN1  9
C/C(=N\CCl)C(=S)CCN >> C=NC(=C)C(=S)CCN.Cl  20
C/C(=N\CCl)C(=S)CCN >> C/C(NCCl)=C(\[S-])CC=[NH2+]  34